Calculated reactions and barriers (gas phase, no zero-point energy; from a machine-learned potential, ±0.7 kcal/mol)

reactant: C/C=C\C/C(=C/C(N)=[CH2:1])[OH:2]
product: C/C=C\CC(/C=C(/N)[CH3:1])=[O:2]
bonds: broken O2–H3; formed C1–H3
reaction energy: -10.7 kcal/mol
barrier: 17.2 kcal/mol

reactant: C=C(N)/[CH:1]=C(/C/[CH:3]=[CH:4]\C)[OH:2]
product: C=C(N)[C@H:1]1C(=[O:2])C[C@H:3]1[CH2:4]C
bonds: broken O2–H5; formed C1–C3, C4–H5
reaction energy: -3.6 kcal/mol
barrier: 44.3 kcal/mol

reactant: C/C=[CH:3]\C/[C:2](O)=C/C(N)=[CH2:1]
product: C/C=[C:3]1\C[C:2]1(O)/C=C(\N)[CH3:1]
bonds: broken C3–H4; formed C1–H4, C2–C3
reaction energy: 23.0 kcal/mol
barrier: 91.9 kcal/mol